Isomers by computed energy, kcal/mol (gas phase, electronic energies; best shapes found; ±0.6 kcal/mol)

| isomer | energy |
|---|---|
| C=CC/C(C=C)=N/C | 0.0 |
| C=CC/C(C=C)=N\C | 0.8 |
| C=CCC1=CCN1C | 16.4 |
| C[C@H]1C[C@@]12C=CN2C | 24.8 |
| C=C[CH-]C1=CC[NH+]1C | 51.7 |